Reactions found by calculation (gas phase, electronic energies; products apart, ions in contact; closed-shell steps only; machine-learned potential, ±0.6 kcal/mol)

reactant: C=CC1=N[CH:1](CC)[CH2:2][O:3]1
product: C=CC(/N=[C:1](/CC)[CH3:2])=[O:3]
bonds: broken C1-H4, C2-O3; formed C2-H4
barrier: 66.7 kcal/mol
reaction energy: -0.5 kcal/mol

reactant: C[CH2:3]C1COC(C=[CH2:1])=[N:2]1
product: C[C@@H:3]1[C@H]2CO/C(=C/[CH3:1])[N:2]21
bonds: broken C3-H4; formed C1-H4, N2-C3
barrier: 86.7 kcal/mol
reaction energy: 23.4 kcal/mol

reactant: CC[CH:2]1COC(C=[CH2:1])=N1
product: CC[C:2]1=N/C(=C\[CH3:1])OC1
bonds: broken C2-H3; formed C1-H3
barrier: 92.1 kcal/mol
reaction energy: 0.8 kcal/mol

reactant: CCC1N=[C:2](C=[CH2:1])[O:4][CH2:3]1
product: CCC(N=[C:2]=C[CH3:1])[CH:3]=[O:4]
bonds: broken C2-O4, C3-H5; formed C1-H5
barrier: 101.9 kcal/mol
reaction energy: 23.8 kcal/mol

reactant: O=[N+:2]([O-])[CH:1]([O-])F
product: O=[CH:1]F.O=[N:2][O-]
bonds: broken C1-N2
barrier: 0.5 kcal/mol
reaction energy: -5.0 kcal/mol

reactant: C=[C:1](CC)[O:2][C@:3](F)([Br:4])[C@@H:5]1C[NH:6]1
product: C=[C:1](CC)[NH:6]C[CH:5]([C:3](F)=[O:2])[Br:4]
bonds: broken C1-O2, C3-Br4, C5-N6; formed C1-N6, Br4-C5
barrier: 46.9 kcal/mol
reaction energy: -35.5 kcal/mol

reactant: C=C(CC)O[C@](F)(Br)[C@H:1]1N[CH2:2]1
product: C=C(CC)OC(F)(Br)/[CH:1]=[NH+]/[CH2-:2]
bonds: broken C1-C2
barrier: 47.5 kcal/mol
reaction energy: 18.6 kcal/mol

reactant: C=C(CC)O[C@](F)(Br)[C@@H:1]1[CH2:2][NH:3]1
product: C=C(CC)OC(F)(Br)[C:1](=[CH2:2])[NH2:3]
bonds: broken C1-H4, C2-N3; formed N3-H4
barrier: 70.9 kcal/mol
reaction energy: -11.5 kcal/mol

reactant: C=C(CC)[O:1][C@:2](F)(Br)[C@@H:3]1CN1
product: C=C(CC)[OH:1].F/[C:2](Br)=[C:3]1\CN1
bonds: broken O1-C2, C3-H4; formed O1-H4
barrier: 85.7 kcal/mol
reaction energy: 36.0 kcal/mol